Computed reactions, easiest found (gas phase, no zero-point energy; relative to separate molecules; machine-learned potential)

CS.c1coc(C2CO2)c1
1. CS[C@@]1([C@H]2CO2)C=CCO1; barrier 152 ± 3 kJ/mol, reaction energy -12 ± 3 kJ/mol
2. CS[C@@]1([C@@H]2CO2)C=CCO1; barrier 153 ± 3 kJ/mol, reaction energy -19 ± 3 kJ/mol
3. CS[C@@H]1C=C[C@@H]([C@@H]2CO2)O1; barrier 165 ± 3 kJ/mol, reaction energy -18 ± 3 kJ/mol
4. CS[C@@H]1C=C[C@@H]([C@H]2CO2)O1; barrier 165 ± 3 kJ/mol, reaction energy -18 ± 3 kJ/mol
5. CS[C@@H]1C=C([C@H]2CO2)OC1; barrier 194 ± 3 kJ/mol, reaction energy -21 ± 3 kJ/mol
6. CS[C@@]1([C@H]2CO2)CC=CO1; barrier 202 ± 3 kJ/mol, reaction energy -26 ± 3 kJ/mol
7. CS[C@@H]1CC=C([C@H]2CO2)O1; barrier 208 ± 3 kJ/mol, reaction energy -30 ± 3 kJ/mol
8. CS[C@@H]1C=CO[C@H]1[C@H]1CO1; barrier 209 ± 9 kJ/mol, reaction energy -23 ± 3 kJ/mol
9. CS[C@@H]1C=CO[C@H]1[C@@H]1CO1; barrier 210 ± 9 kJ/mol, reaction energy -23 ± 3 kJ/mol
10. CS[C@@]1([C@@H]2CO2)CC=CO1; barrier 213 ± 3 kJ/mol, reaction energy -25 ± 3 kJ/mol
11. CS[C@@H]1CC=C([C@@H]2CO2)O1; barrier 228 ± 3 kJ/mol, reaction energy -26 ± 3 kJ/mol
12. SC[C@@]1([C@H]2CO2)C=CCO1; barrier 254 ± 3 kJ/mol, reaction energy -16 ± 3 kJ/mol
13. SC[C@@]1([C@@H]2CO2)C=CCO1; barrier 264 ± 3 kJ/mol, reaction energy -21 ± 3 kJ/mol
14. SC[C@@H]1C=C[C@@H]([C@H]2CO2)O1; barrier 267 ± 3 kJ/mol, reaction energy -22 ± 3 kJ/mol
15. SC[C@@H]1C=C[C@@H]([C@@H]2CO2)O1; barrier 275 ± 3 kJ/mol, reaction energy -20 ± 3 kJ/mol

C=C/C=C/OC.SC1CO1
1. C=CC[C@@H](OC)S[C@@H]1CO1; barrier 168 ± 3 kJ/mol, reaction energy -72 ± 3 kJ/mol
2. C/C=C/[C@@H](OC)S[C@H]1CO1; barrier 169 ± 3 kJ/mol, reaction energy -79 ± 3 kJ/mol
3. C/C=C\[C@@H](OC)[C@@]1(S)CO1; barrier 207 ± 3 kJ/mol, reaction energy -94 ± 3 kJ/mol
4. C/C=C\[C@@H](OC)[C@@H]1O[C@H]1S; barrier 219 ± 3 kJ/mol, reaction energy -88 ± 3 kJ/mol
5. COC/C=C/CSC1CO1; barrier 237 ± 3 kJ/mol, reaction energy -63 ± 3 kJ/mol
6. CO/C=C/CCSC1CO1; barrier 243 ± 3 kJ/mol, reaction energy -84 ± 3 kJ/mol
7. COC/C=C\CC1(S)CO1; barrier 245 ± 3 kJ/mol, reaction energy -80 ± 3 kJ/mol
8. COC/C=C\C[C@@H]1O[C@H]1S; barrier 250 ± 3 kJ/mol, reaction energy -77 ± 3 kJ/mol